Easiest reactions found, calculated (gas phase, no zero-point energy; products apart; closed-shell steps only; machine-learned potential)

From CCC(Cl)(CC)C1=CCN1
→ C=CC(=N)C(Cl)(CC)CC: Ea = 31 ± 1 kcal/mol, ΔE = -15 ± 1 kcal/mol
→ CCC(Cl)(CC)C1=[NH+][CH-]C1: Ea = 55 ± 1 kcal/mol, ΔE = 31 ± 1 kcal/mol
→ CC[C@@]1(Cl)CC[C@@]12[CH-]C[NH2+]2: Ea = 84 ± 1 kcal/mol, ΔE = 63 ± 1 kcal/mol
From C[C@@](O)(P)[C@](C)(O)CF
→ CC(=P)C(C)(O)CF.O: Ea = 54 ± 1 kcal/mol, ΔE = 11 ± 1 kcal/mol
→ C=C(CF)C(C)(O)P.O: Ea = 69 ± 1 kcal/mol, ΔE = 18 ± 1 kcal/mol
→ C[C@@]1(O)CP[C@@]1(C)O.F: Ea = 81 ± 1 kcal/mol, ΔE = 3 ± 1 kcal/mol
→ CC(=O)CF.CC(O)P: Ea = 91 ± 1 kcal/mol, ΔE = 15 ± 1 kcal/mol
From C=C(CC)C/C=C\N
→ CC[C@@]1(C)C[C@@H]1C=N: Ea = 37 ± 1 kcal/mol, ΔE = 3 ± 1 kcal/mol
→ CCC1(C)CC=CN1: Ea = 55 ± 1 kcal/mol, ΔE = -12 ± 1 kcal/mol
→ C=C(CC)CCC=N: Ea = 72 ± 1 kcal/mol, ΔE = -1 ± 1 kcal/mol
→ C=C=CC.C=CCN: Ea = 78 ± 1 kcal/mol, ΔE = 43 ± 1 kcal/mol
From OCC1=C(F)COCO1
→ C=C(F)C(=O)CO.C=O: Ea = 36 ± 1 kcal/mol, ΔE = 11 ± 1 kcal/mol
→ CO/C=C(/F)C(=O)CO: Ea = 79 ± 2 kcal/mol, ΔE = 4 ± 1 kcal/mol
→ C=C1OCOC=C1F.O: Ea = 88 ± 1 kcal/mol, ΔE = 7 ± 1 kcal/mol
→ C=O.FC1=COCOC1: Ea = 94 ± 1 kcal/mol, ΔE = 22 ± 1 kcal/mol
→ F.OCC1=C=COCO1: Ea = 96 ± 1 kcal/mol, ΔE = 51 ± 1 kcal/mol
→ OCC1=C(CF)OCO1: Ea = 98 ± 1 kcal/mol, ΔE = 2 ± 1 kcal/mol
From C=C(N)CCC
→ C=C.C=C(C)N: Ea = 58 ± 1 kcal/mol, ΔE = 25 ± 1 kcal/mol
→ CCCC(C)=N: Ea = 63 ± 1 kcal/mol, ΔE = -4 ± 1 kcal/mol
→ [CH-]=C([NH3+])CCC: Ea = 76 ± 1 kcal/mol, ΔE = 71 ± 1 kcal/mol
→ C=C([NH3+])[CH-]CC: Ea = 77 ± 1 kcal/mol, ΔE = 63 ± 1 kcal/mol
From [CH2+]/C=C\CO
→ C1=CC[OH+]C1: Ea = 12 ± 1 kcal/mol, ΔE = -16 ± 1 kcal/mol